Calculated reaction energies (electronic energies, gas phase; relative to the pair in contact; products in contact; closed-shell steps only)

# CC#N.O=P([O-])(O)OCc1ccc(Cl)cc1
  COP(=O)(O)OCc1ccc(Cl)cc1.[C-]#N   ΔE 39.4 ± 1.1 kcal/mol

# CC(=O)CS(C)(=O)=O.[Cl-]
  CC(=O)C=S(C)(=O)[O-].Cl   ΔE 12.8 ± 0.6 kcal/mol
  C=S(=O)([O-])CC(C)=O.Cl   ΔE 36.5 ± 0.6 kcal/mol
  CC1(Cl)CO1.CS(=O)[O-]   ΔE 44.6 ± 0.6 kcal/mol

# C=[N+]([O-])[O-].CSC(=O)CC1CO1
  CSC(=O)CC([O-])CC[N+](=O)[O-]   ΔE -25.9 ± 0.8 kcal/mol
  CSC(=O)CC(C[O-])C[N+](=O)[O-]   ΔE -18.2 ± 0.8 kcal/mol
  CC[N+](=O)[O-].O=C([S-])CC1CO1   ΔE -23.9 ± 0.8 kcal/mol

# OO.[O-]OCF
  O.O=CF.[O-]O   ΔE -66.7 ± 0.4 kcal/mol

# C[S+](O)CO.O
  C[OH2+].OCSO   ΔE 33.7 ± 0.4 kcal/mol